Calculated reactions, lowest barriers found (gas phase, no zero-point energy; reactants and products apart; closed-shell steps only)

reaction, barrier, reaction energy (kcal/mol)
C=NC(CP)(OC)C(=O)CO >> C/N=C(\CP)C(=O)CO.C=O  46.1 ± 0.8  6.9 ± 0.8
C=NC(CP)(OC)C(=O)CO >> C/N=C(/CP)C(=O)CO.C=O  47.1 ± 0.8  13.8 ± 0.8
C=NC(CP)(OC)C(=O)CO >> COC1(CP)NCO/C1=C\O  51.9 ± 0.8  -0.1 ± 0.8
C=NC(CP)(OC)C(=O)CO >> COC1(CP)NCOCC1=O  57.4 ± 0.8  -8.1 ± 0.8
C=NC(CP)(OC)C(=O)CO >> CO[C@]1(CP)C(=O)[C@@H](O)N1C  58.3 ± 0.8  7.2 ± 0.8
C=NC(CP)(OC)C(=O)CO >> C=N[C@]1(OC)CPO[C@@H]1CO  66.2 ± 0.8  -15.6 ± 0.8
C=NC(CP)(OC)C(=O)CO >> C=NC(CP)(OC)/C(O)=C\O  76.3 ± 0.8  8.6 ± 0.8
C=NC(CP)(OC)C(=O)CO >> C=NC(C=O)(CP)OC.C=O  109.4 ± 0.8  27.8 ± 0.8
COC(O)C(=S)OO >> COC(O)C(=O)SO  30.9 ± 2.2  -55.2 ± 0.6
COC(O)C(=S)OO >> CO.O=CC(=S)OO  48.3 ± 0.6  17.9 ± 0.6
C=C(CO)CC(C)(C)F >> C=C(C=C(C)C)CO.F  57.7 ± 0.6  16.6 ± 0.7
C=C(CO)CC(C)(C)F >> CC(C=O)CC(C)(C)F  66.7 ± 0.6  -12.1 ± 0.6
C=C(CO)CC(C)(C)F >> CC(C)(F)CC1(C)CO1  67.3 ± 0.6  6.6 ± 0.6
C=C(CO)CC(C)(C)F >> CC(C)(F)CC1(O)CC1  84.3 ± 2.1  3.8 ± 0.6
C=C(CO)CC(C)(C)F >> C[C@]1(F)CC[C@H](CO)C1  105.9 ± 0.7  -14.8 ± 0.6
C=C1CCON(C)C1=N >> C=C(CC=O)/C(N)=N/C  56.8 ± 0.8  -33.7 ± 0.6
C=C1CCON(C)C1=N >> C=C(CC=O)C(=N)NC  59.0 ± 2.1  -34.6 ± 0.7
C=C1CCON(C)C1=N >> C=NC(=N)C(=C)CCO  62.0 ± 0.6  -19.7 ± 0.6
C=C1CCON(C)C1=N >> C=NOCCC(C)=C=N  64.2 ± 0.7  20.3 ± 0.6
C=C1CCON(C)C1=N >> CN1OCCC2(C)N=C12  73.5 ± 2.1  36.8 ± 0.7
CPC(C)=S.SC1C=CC1 >> CP[C@H](C)SS[C@H]1C=CC1  47.5 ± 2.1  -24.0 ± 0.7
CPC(C)=S.SC1C=CC1 >> CC(=S)SC1C=CC1.CP  60.9 ± 0.7  -3.1 ± 0.7
CPC(C)=S.SC1C=CC1 >> CPC(=S)C[C@@H]1C[C@H](S)C1  73.2 ± 0.7  -29.1 ± 0.7
CNSC(O)SC=N >> CNSC=O.NC=S  35.7 ± 0.6  -1.1 ± 0.6
CNSC(O)SC=N >> CN(C=N)SC(O)S  38.8 ± 0.6  -2.0 ± 0.6
CNSC(O)SC=N >> CNSC=O.N=CS  42.3 ± 0.6  10.0 ± 0.6
CNSC(O)SC=N >> CNS.N=CSC=O  54.9 ± 0.6  15.4 ± 0.6
BrC1N=CON1.O/C=C(/F)Cl >> O=C[C@](F)(Cl)[C@H]1N[C@H](Br)NO1  22.3 ± 0.8  -20.0 ± 0.8
BrC1N=CON1.O/C=C(/F)Cl >> O=C[C@](F)(Cl)[C@@H]1N[C@H](Br)NO1  25.7 ± 0.8  -16.2 ± 0.8
BrC1N=CON1.O/C=C(/F)Cl >> F/C(Cl)=C/O[C@H]1N[C@@H](Br)NO1  33.7 ± 0.8  -5.2 ± 0.8
BrC1N=CON1.O/C=C(/F)Cl >> O[C@@H]([C@H]1N=C(Br)NO1)[C@H](F)Cl  49.5 ± 0.8  -22.5 ± 0.8
COBr.CS/N=C/N=O >> CSN(/C=N\O)COBr  37.8 ± 2.1  -34.3 ± 2.1